[1,4] hydrogen shift: 10 computed examples (gas phase, no zero-point energy; closed-shell steps only)

(reaction energy, barrier; eV)
C=CC=C=C(F)OCF → C=C/C=C/[C-](F)/[O+]=C\F: +1.17 ± 0.09, 1.97 ± 0.03
N=C1C(=O)C(=O)CCC1=C=S → NC1=C([O-])C(=O)CC=C1C#[S+]: +1.07 ± 0.10, 4.27 ± 0.09
CSC(=C=O)C(C)C → C=[S+]/C(=C/[O-])C(C)C: +1.24 ± 0.03, 2.10 ± 0.03
CNC1(C)NC=C1O → C[NH2+]C1(C)NC=C1[O-]: +1.01 ± 0.02, 1.43 ± 0.02
O=C(Cc1cccs1)NO → [O-]/C(CC1C=CC=[S+]1)=N\O: +2.42 ± 0.09, 2.74 ± 0.09
CO/C(Br)=C/F → C=[O+][C-](Br)CF: +1.74 ± 0.02, 2.57 ± 0.02
ONC1=C(F)OC(F)C1 → [O-]/[NH+]=C1/C[C@H](F)O[C@H]1F: -0.24 ± 0.03, 1.83 ± 0.03
CO[C@]1(CO)N=NC[C@H]1C → CO[C@]1(C[O-])[NH+]=NC[C@H]1C: +2.07 ± 0.03, 2.29 ± 0.03
C/C=C/N(C)C#CCl → C=[N+](/[C-]=C/Cl)/C=C/C: +0.74 ± 0.02, 2.38 ± 0.02
ONC1=C=CNOC1 → [O-]NC1=CC=[NH+]OC1: -1.77 ± 0.02, 0.09 ± 0.02